Isomers by computed energy, kJ/mol (gas phase, no zero-point energy; best shapes found; machine-learned potential, ±3 kJ/mol)

COC(=O)CC(O)C#N < CO[C@]1(O)C[C@@H](C#N)O1 < CO/C(O)=C\C(O)C#N
0, 109, 121